Computed activation energies (gas phase, no zero-point energy; relative to separate molecules; closed-shell steps only; from a machine-learned potential)

CC1(Cl)CSC=CC1(O)O
- CC1(Cl)CSC=CC1=O.O: Ea = 44.1 ± 0.7 kcal/mol  (loss of water)
- C=C(C)Cl.OC(O)=CC=S: Ea = 49.8 ± 0.7 kcal/mol  (retro-[4+2] cycloaddition)
- C=CSCC(C)(Cl)C(=O)O: Ea = 68.5 ± 0.7 kcal/mol
- C[C@]1(Cl)CSC[C@@H]2O[C@@]21O: Ea = 74.4 ± 0.7 kcal/mol
- CC1(Cl)CSC=C=C1O.O: Ea = 76.5 ± 0.7 kcal/mol  (loss of water)
- CC(Cl)CS/C=C\C(=O)O: Ea = 83.2 ± 0.7 kcal/mol

---

C[C@H](F)N1N[SiH2][C@H]1ON=S
- CC(F)N(C=O)N[SiH2]N=S: Ea = 26.2 ± 0.8 kcal/mol
- CC(F)N1C=[SiH]N1.O=NS: Ea = 38.9 ± 0.7 kcal/mol

---

C[C@H]1[C@@H](C)[C@H]1CCl
- C[C@H]1[C@@H](C)C[C@H]1Cl: Ea = 59.4 ± 0.5 kcal/mol
- C=C1[C@H](C)[C@@H]1C.Cl: Ea = 67.9 ± 0.5 kcal/mol  (loss of hydrogen chloride)
- CCC(C)/C=C/Cl: Ea = 72.1 ± 2.1 kcal/mol

---

CC(=O)C=N.CO/C=C/N=S
- CO[C@H]1C=NSN[C@@H]1C(C)=O: Ea = 7.4 ± 2.1 kcal/mol  ([4+2] cycloaddition)
- COC=C=NSC(C)(O)C=N: Ea = 31.9 ± 2.1 kcal/mol  (addition)